Easiest reactions found, calculated (gas phase, no zero-point energy; products apart; ±0.4 kcal/mol)

C=C(C)OC(O)C(C)=O

| product | reaction energy (kcal/mol) | barrier (kcal/mol) |
|---|---|---|
| CC(=O)C=O.CC(C)=O | 4.3 | 34.6 |
| C=C(C)O.CC(=O)C=O | 15.3 | 49.2 |
| CC(=O)CO/C(C)=C/O | 11.0 | 50.5 |
| C=C1OC(C)(C)OC1O | -3.7 | 54.8 |
| C=C1CO[C@@H](C)[C@H](O)O1 | 7.3 | 71.2 |
| C=C1C[C@@](C)(O)[C@H](O)O1 | -6.6 | 84.7 |